Easiest reactions found, calculated (gas phase, electronic energies; products apart; closed-shell steps only)

Reactant: C#CC(N=C=O)(OC)N(C)O
Product: C#CO.C/N=C(\N=C=O)OC
Barrier: 69 ± 2 kcal/mol
Reaction energy: -19 ± 1 kcal/mol

Reactant: C#CC(N=C=O)(OC)N(C)O
Product: C=C1ON(C)C1(N=C=O)OC
Barrier: 76 ± 1 kcal/mol
Reaction energy: -14 ± 1 kcal/mol

Reactant: C#CC(N=C=O)(OC)N(C)O
Product: C#CC1(OC)N=C(O)CN1O
Barrier: 86 ± 1 kcal/mol
Reaction energy: 0 ± 1 kcal/mol